Computed reactions and barriers (electronic energies, gas phase; products apart; closed-shell steps only; machine-learned potential, ±0.5 kcal/mol)

SC1CC([OH:1])=[CH:2]C1>>SC1CC(=[O:1])[CH2:2]C1
broken O1–H3; formed C2–H3
ΔE -11 kcal/mol   barrier 64 kcal/mol

OC1=CC[CH:1]([SH:2])[CH2:3]1>>OC1=CC[CH:1]=[CH:3]1.[SH2:2]
broken C1–S2, C3–H4; formed S2–H4
ΔE +17 kcal/mol   barrier 70 kcal/mol

OC1=C[CH2:1][CH:2]([SH:3])C1>>OC1=C[CH:1]=[CH:2]C1.[SH2:3]
broken C1–H4, C2–S3; formed S3–H4
ΔE +18 kcal/mol   barrier 70 kcal/mol

OC1=C[CH2:1][CH:2]([SH:3])C1>>O/C(=C/[CH3:1])C[CH:2]=[S:3]
broken C1–C2, S3–H4; formed C1–H4
ΔE +15 kcal/mol   barrier 76 kcal/mol

OC1=CC[CH:1]([SH:2])[CH2:3]1>>O/C(=C/C[CH:1]=[S:2])[CH3:3]
broken C1–C3, S2–H4; formed C3–H4
ΔE +14 kcal/mol   barrier 77 kcal/mol

SC1CC=[C:2]([OH:1])[CH2:3]1>>SC(CC=[C:2]=[O:1])[CH3:3]
broken O1–H4, C2–C3; formed C3–H4
ΔE +10 kcal/mol   barrier 85 kcal/mol